Calculated reaction energies (electronic energies, gas phase; relative to separate molecules; ±0.5 kcal/mol)

{
 "reactant": "C#CCN.Nc1ccccc1",
 "reactions_kcal_mol": [
  {
   "product": "NCC1=C[C@]2(N)C=C[C@H]1C=C2",
   "reaction_energy": -1.9,
   "type": "[4+2] cycloaddition"
  }
 ]
}

* * *

{
 "reactant": "CS.O=C/C=C\\S",
 "reactions_kcal_mol": [
  {
   "product": "CSC(S)/C=C\\O",
   "reaction_energy": -10.9,
   "type": "addition"
  },
  {
   "product": "CSC(O)/C=C\\S",
   "reaction_energy": -9.2,
   "type": "addition"
  },
  {
   "product": "CSC(S)CC=O",
   "reaction_energy": -15.4,
   "type": "addition"
  },
  {
   "product": "O/C=C\\C(S)CS",
   "reaction_energy": -12.4,
   "type": "addition"
  }
 ]
}